Calculated reactions, lowest barriers found (electronic energies, gas phase; products apart; machine-learned potential, ±0.5 kcal/mol)

reaction, barrier, reaction energy (kcal/mol)
O=C/C(O)=C\C(=O)CCC(=O)O>>O=C(O)CCC(=O)[C@@H]1C(=O)[C@H]1O  39.3  33.0
O=C/C(O)=C\C(=O)CCC(=O)O>>O=CC1(O)CC(=O)CCC(=O)O1  51.1  6.8
O=C/C(O)=C\C(=O)CCC(=O)O>>O=C(O)C/C=C1/C=C(O)C(O)O1  65.7  8.6
O=C/C(O)=C\C(=O)CCC(=O)O>>CCC(=O)/C=C(/O)C=O.O=C=O  77.6  -4.1